Lowest calculated barriers found (gas phase, electronic energies; products apart, ions in contact; closed-shell steps only; machine-learned potential)

reaction, barrier, reaction energy (eV)
CC(=O)C#CC#CSC=N>>C#N.CC(=O)C#CC=C=S  1.25 ± 0.03  0.00 ± 0.03
CC(=O)C#CC#CSC=N>>C#N.CC(=O)C#CC#CS  2.47 ± 0.03  0.48 ± 0.03
CC(=O)C#CC#CSC=N>>CC(=O)C1=C=C1[C]SC=N  2.54 ± 0.03  2.14 ± 0.03
CC(=O)C#CC#CSC=N>>N=CSC=C=C=C1CC1=O  3.57 ± 0.03  1.21 ± 0.03
PCCCOC1CC1>>C=CCOCCCP  3.05 ± 0.02  -0.23 ± 0.02
PCCCOC1CC1>>C/C=C/OCCCP  3.05 ± 0.02  -0.49 ± 0.02
PCCCOC1CC1>>C=CCP.OC1CC1  3.16 ± 0.03  0.71 ± 0.02
PCCCOC1CC1>>CC[CH-]/[O+]=C/CCP  3.34 ± 0.02  1.78 ± 0.02
PCCCOC1CC1>>CC[C@H]1OCC[C@@H]1P  3.80 ± 0.02  -1.17 ± 0.02
PCCCOC1CC1>>C=P.CCOC1CC1  3.98 ± 0.09  1.04 ± 0.02
NC(N)(S)CCO>>N=C(N)CCO.S  0.91 ± 0.02  0.18 ± 0.02
NC(N)(S)CCO>>NC(=[NH2+])CCO.[SH-]  1.14 ± 0.02  0.35 ± 0.02
NC(N)(S)CCO>>NC([NH3+])([S-])CCO  1.26 ± 0.02  0.51 ± 0.02
NC(N)(S)CCO>>NC(N)=CCO.S  2.93 ± 0.02  0.64 ± 0.02
NC(N)(S)CCO>>C=CC(N)(N)S.O  3.05 ± 0.02  0.59 ± 0.02
CC(C)C(C)(O)NC1=CC1>>CC(=O)C(C)C.NC1=CC1  2.12 ± 0.03  0.45 ± 0.03
CC(C)C(C)(O)NC1=CC1>>C=C(O)C(C)C.N=C1CC1  2.39 ± 0.03  0.37 ± 0.03
CC(C)C(C)(O)NC1=CC1>>C/C(=N/C1=CC1)C(C)C.O  2.43 ± 0.03  0.64 ± 0.03
CC(C)C(C)(O)NC1=CC1>>C[C@H]1CC2(CC2)N[C@]1(C)O  3.74 ± 0.03  -1.57 ± 0.03
CC(C)C(C)(O)NC1=CC1>>C/C(O)=N\C1=CC1.CCC  4.10 ± 0.03  0.51 ± 0.03